Lowest calculated barriers found (gas phase, no zero-point energy; relative to separate molecules; from a machine-learned potential, ±0.8 kcal/mol)

{"reactant": "CC1CC(=N)S1.NC/C=C/ON", "reactions_kcal_mol": [{"product": "CC(S)CC(=N)NO/C=C/CN", "reaction_energy": -18.2, "barrier": 35.1}]}